Calculated reactions (gas phase, no zero-point energy; relative to separate molecules; ±0.7 kcal/mol)

CO/[CH:3]=N/[OH:4].CS[C:1](Br)=[NH:2]>>CO[C@H:3](N=[O:4])[C@:1](Br)(SC)[NH2:2]
broken O4-H5; formed C1-C3, N2-H5
activation energy 38 kcal/mol

CO/C=N/[OH:3].CS[C:1](Br)=[NH:2]>>CO/C=N/[O:3][C:1](Br)(SC)[NH2:2]
broken O3-H4; formed C1-O3, N2-H4
activation energy 45 kcal/mol

CO/[CH:3]=N/[OH:4].CS[C:1](Br)=[NH:2]>>CO[C@H:3](N=[O:4])[NH:2][C@H:1](Br)SC
broken O4-H5; formed C1-H5, N2-C3
activation energy 51 kcal/mol

CO/C=N/[OH:3].C[S:1][C:2](=N)Br>>CO/C=N/[O:3][C:2](=N)Br.C[SH:1]
broken S1-C2, O3-H4; formed S1-H4, C2-O3
activation energy 64 kcal/mol